Computed activation energies (gas phase, no zero-point energy; relative to separate molecules; closed-shell steps only)

CC(=N)C1CCO1

| product | barrier (kcal/mol) | kind |
|---|---|---|
| C=CC(C)=N.C=O | 55.1 ± 2.1 | retro-[2+2] cycloaddition |
| C=C.CC(=N)C=O | 66.5 ± 0.5 | retro-[2+2] cycloaddition |
| C=C(N)C1CCO1 | 70.1 ± 0.5 | [1,3] hydrogen shift |
| CC(=N)/C=C/CO | 88.5 ± 0.5 |  |
| CC1CCOC1=N | 94.4 ± 0.5 |  |


COP/N=C\S.CSCSC=S

| product | barrier (kcal/mol) | kind |
|---|---|---|
| COPN(C=S)SCSCSC | 37.7 ± 0.8 | addition |